Calculated reaction energies (gas phase, electronic energies; products apart; closed-shell steps only)

reactant: C=C1CCC(O)O1
product: CC(=O)CCC=O
reaction energy: -25 ± 1 kJ/mol

reactant: C=C1CCC(O)O1
product: C=C(O)CCC=O
reaction energy: +23 ± 1 kJ/mol

reactant: C=C1CCC(O)O1
product: C=C1CC=CO1.O
reaction energy: +85 ± 1 kJ/mol

reactant: C=C1CCC(O)O1
product: C=C(O)C/C=C/O
reaction energy: +65 ± 1 kJ/mol

reactant: C=C1CCC(O)O1
product: C=C=CCC(O)O
reaction energy: +109 ± 1 kJ/mol

reactant: CC[C@@H](F)C#C[C@H](N)CO
product: C=O.CCC(F)C=C=CN
reaction energy: +81 ± 3 kJ/mol

reactant: CC[C@@H](F)C#C[C@H](N)CO
product: CCC(F)=C=[C-]C([NH3+])CO
reaction energy: +236 ± 3 kJ/mol

reactant: CC[C@@H](F)C#C[C@H](N)CO
product: C=C.NC(C=C=CF)CO
reaction energy: +144 ± 3 kJ/mol

reactant: CC[C@@H](F)C#C[C@H](N)CO
product: C=C(N)C#CC(F)CC.O
reaction energy: +32 ± 3 kJ/mol

reactant: CC[C@@H](F)C#C[C@H](N)CO
product: C#CC(F)CC.N=CCO
reaction energy: +94 ± 3 kJ/mol

reactant: CC[C@@H](F)C#C[C@H](N)CO
product: CC[C@@H](F)/C=C1/OC[C@H]1N
reaction energy: -29 ± 3 kJ/mol

reactant: C=C=C(/N=C(/C)O)ON
product: C=C/C(=N\C(C)=O)ON
reaction energy: -134 ± 3 kJ/mol

reactant: C=C=C(/N=C(/C)O)ON
product: C=C=C=NC(C)=O.NO
reaction energy: +86 ± 3 kJ/mol

reactant: C=C=C(/N=C(/C)O)ON
product: C=C1C(ON)=NC1(C)O
reaction energy: -40 ± 3 kJ/mol

reactant: C=C=C(/N=C(/C)O)ON
product: CC#C/N=C(/C)O.N=O
reaction energy: +90 ± 3 kJ/mol

reactant: C=C1CSC1(C)C
product: CC1(C)CC12CS2
reaction energy: +51 ± 2 kJ/mol

reactant: C=C1CSC1(C)C
product: C=C=C.CC(C)=S
reaction energy: +146 ± 2 kJ/mol

reactant: C=C1CSC1(C)C
product: C[C@@]12CS[C@]1(C)C2
reaction energy: +32 ± 2 kJ/mol

reactant: C=C1CSC1(C)C
product: C#CC(C)(C)SC
reaction energy: +74 ± 2 kJ/mol

reactant: COCCC(C)(P)Br
product: Br.COCCC(C)=P
reaction energy: +78 ± 3 kJ/mol

reactant: COCCC(C)(P)Br
product: Br.COC/C=C(/C)P
reaction energy: +88 ± 3 kJ/mol

reactant: COCCC(C)(P)Br
product: Br.C=C(P)CCOC
reaction energy: +92 ± 3 kJ/mol

reactant: COCCC(C)(P)Br
product: CC(=P)Br.CCOC
reaction energy: +94 ± 2 kJ/mol

reactant: CC1=C=C(Br)CCC=N1
product: CC1=NC(Br)CCC#C1
reaction energy: +23 ± 3 kJ/mol

reactant: CC1=C=C(Br)CCC=N1
product: C=CN1C(C)=C1C(=C)Br
reaction energy: +164 ± 3 kJ/mol

reactant: CC1=C=C(Br)CCC=N1
product: CC1=NC=CCC=C1Br
reaction energy: -130 ± 3 kJ/mol

reactant: CC1=C=C(Br)CCC=N1
product: CC1C2=C(Br)CC=CN21
reaction energy: +9 ± 3 kJ/mol